Loss of hydrogen bromide, calculated (gas phase, electronic energies; products apart; closed-shell steps only; machine-learned potential)

barrier, reaction energy in kcal/mol
- CC#C[C@H]1C[C@@]1(C)Br → Br.CC#CC1C=C1C: 71.3 ± 0.6, 41.3 ± 0.6
- COC(C)(Br)CCl → Br.C=C(CCl)OC: 33.8 ± 0.5, 21.4 ± 0.5
- CC#C[C@H]1C[C@@]1(C)Br → Br.C=C1CC1C#CC: 66.3 ± 0.6, 31.8 ± 0.6
- O=C1N[C@H](Br)[C@@H]1C(F)F → Br.O=C1N=CC1C(F)F: 42.0 ± 0.6, 30.4 ± 0.7
- N#CC1(Br)COC2(CC2)P1 → Br.N#CC1=COC2(CC2)P1: 53.4 ± 2.1, 6.3 ± 0.7
- CCC/C(Br)=C/[SiH3] → Br.CCC=C=C[SiH3]: 54.8 ± 0.5, 30.2 ± 0.6
- O=C1N[C@H](Br)[C@H]1S → Br.O=C1NC=C1S: 46.2 ± 0.5, 40.5 ± 0.5
- ON1SC=NCC1Br → Br.ON1C=CN=CS1: 35.4 ± 0.6, 24.3 ± 0.6
- N#CC1(Br)COC2(CC2)P1 → Br.N#CC1=PC2(CC2)OC1: 47.5 ± 2.1, 10.7 ± 0.7
- O=C1CC(Br)N1 → Br.O=C1CC=N1: 39.6 ± 0.4, 31.6 ± 0.5